Calculated reactions and barriers (gas phase, electronic energies; closed-shell steps only)

reactant: C[Si]1([NH2+][BH2-][C:1](=[O:2])[NH:3][OH:4])C=C1
product: C[Si]1([NH2+][BH2-][CH:1]([OH:2])[N:3]=[O:4])C=C1
bonds: broken N3-H5, O4-H6; formed C1-H5, O2-H6
barrier: 247 ± 3 kJ/mol
reaction energy: 127 ± 3 kJ/mol

reactant: C/C=C(/C)C1=C[CH2:1][CH2:2]1
product: C/C=C(/C)C(C=[CH2:1])=[CH2:2]
bonds: broken C1-C2
barrier: 154 ± 1 kJ/mol
reaction energy: -27 ± 1 kJ/mol